Computed activation energies (electronic energies, gas phase; relative to separate molecules; closed-shell steps only; from a machine-learned potential)

Reactions of C=CC=C.Cl/C=C/CCl
→ ClC[C@@H]1CC=CC[C@H]1Cl: barrier 97 ± 3 kJ/mol  ([4+2] cycloaddition)
Reactions of COC(=O)[C@@H]1[C@H](C)[C@H]1F
→ C=CC(F)/C=C(\O)OC: barrier 191 ± 3 kJ/mol
→ C/C=C(F)\C=C(/O)OC: barrier 293 ± 3 kJ/mol
Reactions of C=N[C@@H](CN)[C@@]1(C)O[C@@H]1[SiH3]
→ C=NC(CN)/C(C)=C\O[SiH3]: barrier 220 ± 9 kJ/mol
→ C=N.C=[NH+][CH-][C@@]1(C)O[C@@H]1[SiH3]: barrier 278 ± 3 kJ/mol
Reactions of NSC1CCSP1
→ C1=PSCC1.NS: barrier 202 ± 2 kJ/mol
→ N.S=C1CCSP1: barrier 229 ± 2 kJ/mol  (loss of ammonia)
Reactions of CCC(CCO)[SiH2]S
→ CCCCC[OH+][SiH2][S-]: barrier 228 ± 2 kJ/mol
→ CCCCCO[SiH2]S: barrier 237 ± 2 kJ/mol
→ CCC(CC)[SiH](O)S: barrier 278 ± 2 kJ/mol
→ C=CC(CC)[SiH2]S.O: barrier 300 ± 2 kJ/mol  (loss of water)
→ CCC(=[SiH2])CCO.S: barrier 331 ± 2 kJ/mol  (loss of hydrogen sulfide)
→ C=C(CC)[SiH2]S.CO: barrier 357 ± 2 kJ/mol  (loss of methanol)
→ C=O.CCC(C)[SiH2]S: barrier 389 ± 3 kJ/mol  (loss of formaldehyde)
Reactions of C=CC=C.Cl/C=C\CCl
→ ClC[C@@H]1CC=CC[C@@H]1Cl: barrier 99 ± 3 kJ/mol  ([4+2] cycloaddition)
→ C=C[C@@H](C)[C@@H](Cl)/C=C/Cl: barrier 150 ± 3 kJ/mol  (addition)
→ C=C[C@@H](C)[C@H](Cl)/C=C/Cl: barrier 156 ± 3 kJ/mol  (addition)
Reactions of C=NOC(C)(O)CC
→ C=[NH+][O-].CCC(C)=O: barrier 95 ± 2 kJ/mol
→ CCC(C)=O.CN=O: barrier 211 ± 3 kJ/mol
→ C/C=C(/C)O.CN=O: barrier 256 ± 2 kJ/mol
→ C=C(O)CC.CN=O: barrier 265 ± 3 kJ/mol
Reactions of CC1=C(C(=O)O)NCCO1
→ C=C.CC(=O)C(=N)C(=O)O: barrier 236 ± 3 kJ/mol  (retro-[4+2] cycloaddition)
→ CC1=CNCCO1.O=C=O: barrier 242 ± 3 kJ/mol  (loss of carbon dioxide)
→ CC12OCCN=C1C2(O)O: barrier 297 ± 3 kJ/mol
→ CC1=C(C(=O)O)[NH2+]C[CH-]O1: barrier 308 ± 3 kJ/mol  (hydrogen shift)